[1,5] hydrogen shift, calculated barrier and reaction energy (electronic energies, gas phase; closed-shell steps only)

(barrier, reaction energy; kcal/mol)
- c1csc(C2CCCO2)c1 → C1=C/C(=C2/CCCO2)SC1: 88.1 ± 0.7, 10.5 ± 0.7
- C=C(N)/C(SC)=C(\S)Cl → CS/C(C(=S)Cl)=C(/C)N: 14.8 ± 0.6, -12.3 ± 0.6
- CC/C=C\C(N)=N\CC → C/C=C/C=C(/N)NCC: 33.1 ± 0.6, 4.6 ± 0.6
- C/C(C=O)=C/CO → CC(/C=C\O)=C/O: 35.5 ± 0.3, -0.6 ± 0.3
- NC1=C(Cl)N=C(NO)C1 → NC1C=C(NO)N=C1Cl: 41.9 ± 0.6, 8.2 ± 0.6
- CC#C/C(=C\F)CC → C=C=C=C(CC)CF: 77.1 ± 0.6, 12.0 ± 0.6